Calculated barriers (gas phase, electronic energies)

NC(F)(N=O)C(O)=C=S
* N/C(F)=C(/O)C(=S)N=O, Ea = 27.1 ± 2.1 kcal/mol  ([1,3] shift of a group)
* N/C(N=O)=C(\O)C(F)=S, Ea = 32.8 ± 0.6 kcal/mol  ([1,3] shift of a group)